Calculated reaction energies (gas phase, electronic energies; products apart; closed-shell steps only; from a machine-learned potential, ±0.7 kcal/mol)

C=CC(C#CF)(N=N)C(C)C
1. C=C/C(C#CF)=N\N.C=CC; ΔE 13.9 kcal/mol
2. C=CC.C=CC(=C=CF)N=N; ΔE 8.4 kcal/mol
3. CC(C)[C@]1(N=N)C2=C(F)C[C@@H]21; ΔE 19.1 kcal/mol
4. C#C.CC(C)C(=C=CF)N=N; ΔE 22.8 kcal/mol
5. C#C.CC(C)/C(C#CF)=N\N; ΔE 29.4 kcal/mol

COC(=O)CO/C=C\C#N
1. C=C(OC)OC(C#N)C=O; ΔE 25.9 kcal/mol
2. CO[C@]12CO[C@H](C=C=N1)O2; ΔE 62.1 kcal/mol
3. CO/C(O)=C\O/C=C\C#N; ΔE 26.7 kcal/mol

O=[N+]([O-])/C=C\OCF
1. [O-][N+]1=CC(OCF)O1; ΔE 13.7 kcal/mol
2. O=C/C=[N+](/[O-])OCF; ΔE -0.6 kcal/mol
3. [O-][N+](O)=C=COCF; ΔE 37.0 kcal/mol
4. O=NO/C=C\OCF; ΔE -0.5 kcal/mol
5. [O-][N+]1=CC(F)OCO1; ΔE -3.2 kcal/mol

CS(=O)/C=C/OCB(O)O
1. C[S+](O)/[C-]=C/OCB(O)O; ΔE 38.9 kcal/mol
2. [CH2-][S+](O)/C=C/OCB(O)O; ΔE 33.4 kcal/mol
3. C[S+](O)[CH-]C1OC1B(O)O; ΔE 27.8 kcal/mol
4. C=COCB(O)O.C=S=O; ΔE 17.9 kcal/mol
5. CS(=O)C1COCB(O)O1; ΔE -2.2 kcal/mol
6. O=S1CC1COCB(O)O; ΔE 4.8 kcal/mol